Isomers by computed energy, eV (electronic energies, gas phase; best shapes found; from a machine-learned potential, ±0.017 eV)

O=C(O)/C=C(\O)C1CO1  0.00
O=C(O)CC(=O)C1CO1  0.15
O=C(O)C/C(O)=C1/CO1  0.98
OC1(O)C/C(=C2/CO2)O1  2.19

CC(C=O)C=C=CF  0.00
C=CCOC=C=CF  0.81
C[C@H]1CO[C@H]1C#CF  1.47